Isomers by computed energy, kJ/mol (electronic energies, gas phase; best shapes found; from a machine-learned potential, ±4 kJ/mol)

C/C=C/c1ccc(S(C)=O)cc1  0
C=CCc1ccc(S(C)=O)cc1  19
CS(=O)c1ccc(C2CC2)cc1  39
[CH2-][S+](O)c1ccc(C2CC2)cc1  163